Calculated reaction energies (gas phase, electronic energies; products apart; closed-shell steps only; ±0.6 kcal/mol)

product, reaction energy (kcal/mol)

Start: C=C(N)COCC(C)C
C=C(C)N.CC(C)C=O	3
CC(=N)COCC(C)C	-4  ([1,3] hydrogen shift)
[CH-]=C([NH3+])COCC(C)C	75  ([1,3] hydrogen shift)
C=C([NH3+])[CH-]OCC(C)C	63  ([1,3] hydrogen shift)

* * *

Start: C=C(C)C(C)(O)/C=C/Br
C[C@@]1(O)[C@H]2[C@@H](Br)C[C@]21C	9
CC1(C)OC1(C)/C=C/Br	5
C=C1C[C@@H](Br)C[C@]1(C)O	-20
C=C(C)C(=C)/C=C/Br.O	11  (loss of water)
C=C(C)[C@@]1(C)O[C@H]1CBr	4
C=C(C)C(C)=O.C=CBr	9
C.C=C(C)C(=O)/C=C/Br	5  (loss of methane)

* * *

Start: C=C=C=C(C)C(=O)CBr
C=C(C#CC)C(=O)CBr	-7  ([1,5] hydrogen shift)
C=C=C=C(C)/C(O)=C\Br	14  ([1,3] hydrogen shift)
C=C(C#CC)CBr.[C-]#[O+]	-3  (loss of carbon monoxide)

* * *

Start: CCCO/C=C1\C=CC=[S+]1
CC/C=[O+]/Cc1cccs1	10  ([1,3] hydrogen shift)
CCC/[O+]=C/[C@@]12C=C[C@@H]1S2	65  (ring closure (ring of 3))

* * *

Start: O=NO/C(S)=C\CO
O=NC(CO)C(=O)S	-23  ([1,3] shift of a group)
O=NOC/C=C(\O)S	-6
O=C=CCO.O=NS	3

* * *

Start: CC(=O)C(N)(Br)/C=C(\N)Cl
C[C@@]1(O)[C@H](C(=N)Cl)[C@@]1(N)Br	18
C[C@@]1(O)[C@H](C(=N)Cl)[C@]1(N)Br	22
Br.CC(=O)/C(N)=C/C(=N)Cl	12  (loss of hydrogen bromide)
C[C@@]1(O)NC(Cl)=C[C@@]1(N)Br	0
CC(=O)C(N)(Br)C=C=N.Cl	33  (loss of hydrogen chloride)
C[C@@]1(O)NC(Cl)=C[C@]1(N)Br	-2

* * *

Start: CN/C(F)=C(/N)CCN
CN[C]C(=N)CCN.F	39  (loss of hydrogen fluoride)
C=C(N)C(F)NC.C=N	20
C/N=C(F)/C(N)=C\CN.[H][H]	26  (loss of hydrogen)
CN[C@@H](F)[C@@]1(N)C[C@H]1N	6
CCN.CNC(F)=C=N	45

* * *

Start: CC1(N)CC(=O)OC=C1N
Cc1cc(=O)occ1N.N	6  (loss of ammonia)
CC1(N)CC(=O)OCC1=N	-1  ([1,3] hydrogen shift)
C[C@@]12CC(=O)OC[C@]1(N)N2	11
C=C1CC(=O)OC=C1N.N	15  (loss of ammonia)
C[C@@](N)(C=C=O)[C@H](N)C=O	25
C[C@@]1(N)C[C@@]2(O)O[C@H]2C1=N	25
CC(=N)CC(=O)O/C=C/N	14
CC(N)CC(=O)OC=C=N	30